Easiest reactions found, calculated (gas phase, electronic energies; products apart; closed-shell steps only; from a machine-learned potential)

reaction, barrier, reaction energy (kcal/mol)
C[C@H]1C(=S)N2C(=O)O[C@H]12>>CC(C=O)C(=S)N=C=O,36 ± 1,-23 ± 1
CSC(C)CCN>>C=CC(C)SC.N,69 ± 1,12 ± 1
CSC(C)CCN>>C=CCCN.CS,72 ± 1,23 ± 1
CSC(C)CCN>>CSCCCCN,96 ± 1,1 ± 1
CC[C@](C)(O)[C@H](C)C#N>>CC=C=N.CCC(C)=O,52 ± 1,37 ± 1
CC[C@](C)(O)[C@H](C)C#N>>CC/C(C)=C(\C)C#N.O,64 ± 1,11 ± 1
CC[C@](C)(O)[C@H](C)C#N>>C=C(O)CC.CC=C=N,70 ± 1,49 ± 1
CC[C@](C)(O)[C@H](C)C#N>>C/C=C(/C)O.CC=C=N,71 ± 1,48 ± 1
CC[C@](C)(O)[C@H](C)C#N>>C=C(CC)C(C)C#N.O,71 ± 1,17 ± 1
CC[C@](C)(O)[C@H](C)C#N>>C/C=C(\C)C(C)C#N.O,71 ± 1,15 ± 1
CC[C@](C)(O)[C@H](C)C#N>>CCC#N.CCC(C)=O,87 ± 1,10 ± 1
CC[C@](C)(O)[C@H](C)C#N>>CCC(C)(O)C(C)=C=N,95 ± 1,27 ± 1
C=C=C(C)C(=S)PC>>C=C/C(C)=C1/SP1C,31 ± 1,-25 ± 1
C=C=C(C)C(=S)PC>>C#C/C(C)=C(\S)PC,34 ± 1,5 ± 1
C=C=C(C)C(=S)PC>>C=C=C(C)/C(S)=P\C,38 ± 1,6 ± 1
CC#CCCC(=O)NC>>CC#CC/C=C(\O)NC,69 ± 1,24 ± 1
CC#CCCC(=O)NC>>C/C=C1\CCC(=O)N1C,78 ± 1,-32 ± 1
CC#CCCC(=O)NC>>CC#CC/C=C(/[O-])[NH2+]C,79 ± 1,44 ± 1
CC#CCCC(=O)NC>>C/C=C1\CC/C(=N/C)O1,81 ± 1,-7 ± 1
CC#CCCC(=O)NC>>CC#CCC.CN=C=O,86 ± 1,18 ± 1
CC1C=CNC=C=N1>>C/C=C\C=[NH+]/[CH-]C#N,8 ± 1,-8 ± 1
CC1C=CNC=C=N1>>C/C=C/[C@H]1N[C@H]1C#N,28 ± 1,-15 ± 1
CC1C=CNC=C=N1>>C/C=C\C/N=C\C#N,66 ± 1,-21 ± 1
CN[C@H]1O[C@@]1(Br)NC>>CNC(=O)C(Br)NC,2 ± 1,-39 ± 1
CN[C@H]1O[C@@]1(Br)NC>>C/N=C(\Br)C(O)NC,29 ± 1,-16 ± 1
COC(CC=N)SC>>COC(/C=C/N)SC,66 ± 1,2 ± 1
COC(CC=N)SC>>CS[C@H]1C[C@@H](N)CO1,67 ± 2,-14 ± 1
COC(CC=N)SC>>CSC.N=CCC=O,75 ± 1,6 ± 1
COC(CC=N)SC>>C#N.COC(C)SC,103 ± 1,8 ± 1